Calculated reactions, lowest barriers found (gas phase, no zero-point energy; relative to separate molecules; ±0.7 kcal/mol)

reaction, barrier, reaction energy (kcal/mol)
FCSN=S.S=C1[C@H]2C[C@@H]12>>FCSNSSC1=C2CC21,5.8,-6.1